Calculated reaction energies (gas phase, no zero-point energy; relative to the pair in contact; products in contact; ±0.5 kcal/mol)

{
 "reactant": "C[O-].O=CCC(F)F",
 "reactions_kcal_mol": [
  {
   "product": "CO.O=[C-]CC(F)F",
   "reaction_energy": 9.8,
   "type": "hydrogen transfer between molecules"
  }
 ]
}


{
 "reactant": "CC(=O)CN.[C-]#N",
 "reactions_kcal_mol": [
  {
   "product": "CC([O-])(C#N)CN",
   "reaction_energy": 3.8,
   "type": "addition"
  },
  {
   "product": "C#N.C/C([O-])=C/N",
   "reaction_energy": 7.7,
   "type": "hydrogen transfer between molecules"
  },
  {
   "product": "C#N.C=C([O-])CN",
   "reaction_energy": 6.7,
   "type": "hydrogen transfer between molecules"
  }
 ]
}


{
 "reactant": "CC(=O)OC(C)=O.[Cl-]",
 "reactions_kcal_mol": [
  {
   "product": "CC(=O)Cl.CC(=O)[O-]",
   "reaction_energy": 19.6,
   "type": "substitution at carbon"
  },
  {
   "product": "CC(=O)CC(=O)[O-].Cl",
   "reaction_energy": 11.4
  }
 ]
}